Lowest calculated barriers found (gas phase, no zero-point energy; products apart; closed-shell steps only)

reactant: NC(=O)C1(F)CC[SiH2]C1
product: N=C(O)C1(F)CC[SiH2]C1
reaction energy: 0.56 ± 0.03 eV
barrier: 2.07 ± 0.03 eV

reactant: NC(=O)C1(F)CC[SiH2]C1
product: F.NC(=O)C1=C[SiH2]CC1
reaction energy: 0.65 ± 0.03 eV
barrier: 2.42 ± 0.03 eV

reactant: NC(=O)C1(F)CC[SiH2]C1
product: N[C@@H]1O[Si@@H]2CC[C@@]1(F)C2
reaction energy: -0.38 ± 0.03 eV
barrier: 2.98 ± 0.03 eV

reactant: NC(=O)C1(F)CC[SiH2]C1
product: CC1(F)CC[SiH2]NC1=O
reaction energy: -0.57 ± 0.03 eV
barrier: 3.01 ± 0.03 eV

reactant: NC(=O)C1(F)CC[SiH2]C1
product: CCC1(F)C[SiH2]NC1=O
reaction energy: -0.50 ± 0.03 eV
barrier: 3.12 ± 0.03 eV

reactant: NC(=O)C1(F)CC[SiH2]C1
product: C=C[SiH2]C/C(F)=C(/N)O
reaction energy: 2.06 ± 0.03 eV
barrier: 3.31 ± 0.03 eV

reactant: CC1(C)[C@@H]2COC[C@H]1OC2
product: CC1(C)C=COCC1CO
reaction energy: 0.11 ± 0.02 eV
barrier: 3.04 ± 0.02 eV

reactant: CC1(C)[C@@H]2COC[C@H]1OC2
product: C[C@@H]1CO[C@H](C=O)C1(C)C
reaction energy: -0.18 ± 0.02 eV
barrier: 3.84 ± 0.09 eV

reactant: CC1(C)[C@@H]2COC[C@H]1OC2
product: C[C@H]1OC[C@@H](C=O)C1(C)C
reaction energy: -0.22 ± 0.02 eV
barrier: 3.89 ± 0.09 eV